Easiest reactions found, calculated (gas phase, electronic energies; products apart; closed-shell steps only; from a machine-learned potential)

Reactant: S=C1CN=CO1
Product: Sc1cnco1
Barrier: 51.3 ± 0.4 kcal/mol
Reaction energy: -1.8 ± 0.4 kcal/mol

Reactant: S=C1CN=CO1
Product: [C-]#[N+]CC(O)=S
Barrier: 58.3 ± 0.4 kcal/mol
Reaction energy: 17.4 ± 0.5 kcal/mol

Reactant: S=C1CN=CO1
Product: [S-]c1c[nH+]co1
Barrier: 60.8 ± 0.5 kcal/mol
Reaction energy: 15.2 ± 0.4 kcal/mol


Reactant: C[C@@H]1[C@@H](/C=C/F)CC[C@]1(C)N
Product: C[C@@H]1[C@@H](/C=C/F)C[CH-][C@]1(C)[NH3+]
Barrier: 88.6 ± 0.8 kcal/mol
Reaction energy: 84.2 ± 0.8 kcal/mol

Reactant: C[C@@H]1[C@@H](/C=C/F)CC[C@]1(C)N
Product: CCC(/C=C/F)CCC(C)=N
Barrier: 96.1 ± 0.8 kcal/mol
Reaction energy: 10.5 ± 0.8 kcal/mol

Reactant: C[C@@H]1[C@@H](/C=C/F)CC[C@]1(C)N
Product: C.C[C@H]1C(=N)CC[C@@H]1/C=C/F
Barrier: 102.2 ± 2.1 kcal/mol
Reaction energy: 13.2 ± 0.8 kcal/mol

Reactant: C[C@@H]1[C@@H](/C=C/F)CC[C@]1(C)N
Product: C.C[C@H]1C(N)=CC[C@@H]1/C=C/F
Barrier: 104.8 ± 2.1 kcal/mol
Reaction energy: 15.6 ± 0.8 kcal/mol


Reactant: ClCCCCC1CO1
Product: O=CCCCCCCl
Barrier: 61.9 ± 2.1 kcal/mol
Reaction energy: -21.2 ± 0.6 kcal/mol

Reactant: ClCCCCC1CO1
Product: CC(=O)CCCCCl
Barrier: 62.0 ± 2.1 kcal/mol
Reaction energy: -28.8 ± 0.6 kcal/mol

Reactant: ClCCCCC1CO1
Product: OC/C=C/CCCCl
Barrier: 62.3 ± 0.6 kcal/mol
Reaction energy: -10.2 ± 0.6 kcal/mol

Reactant: ClCCCCC1CO1
Product: OC/C=C\CCCCl
Barrier: 63.9 ± 0.6 kcal/mol
Reaction energy: -8.6 ± 0.6 kcal/mol


Reactant: C#CCCCCN
Product: C=C=C.C=CCN
Barrier: 59.9 ± 0.5 kcal/mol
Reaction energy: 24.8 ± 0.5 kcal/mol

Reactant: C#CCCCCN
Product: C=C1CCCC1N
Barrier: 69.0 ± 2.1 kcal/mol
Reaction energy: -30.0 ± 0.5 kcal/mol

Reactant: C#CCCCCN
Product: C#CCCC=C.N
Barrier: 73.2 ± 0.5 kcal/mol
Reaction energy: 14.8 ± 0.5 kcal/mol

Reactant: C#CCCCCN
Product: C=C1CC1CCN
Barrier: 83.4 ± 2.1 kcal/mol
Reaction energy: 4.9 ± 0.5 kcal/mol

Reactant: C#CCCCCN
Product: C1=CNCCCC1
Barrier: 87.0 ± 0.5 kcal/mol
Reaction energy: -28.4 ± 0.5 kcal/mol

Reactant: C#CCCCCN
Product: C#CCCC.C=N
Barrier: 106.3 ± 0.5 kcal/mol
Reaction energy: 21.3 ± 0.5 kcal/mol


Reactant: B[Si@@H](C[C@H](C)N=C)C(=C)C
Product: B[Si@H]1C[C@H](C)NCCC1=C
Barrier: 41.9 ± 0.7 kcal/mol
Reaction energy: -11.5 ± 0.7 kcal/mol


Reactant: CC(C)(C)C(=S)C(C)(C)CO
Product: CC(C)(C)C1SOCC1(C)C
Barrier: 72.1 ± 0.8 kcal/mol
Reaction energy: 0.4 ± 0.8 kcal/mol

Reactant: CC(C)(C)C(=S)C(C)(C)CO
Product: CC(C)(C)C(=S)C(C)(C)C=O.[H][H]
Barrier: 90.7 ± 0.8 kcal/mol
Reaction energy: 24.4 ± 0.8 kcal/mol


Reactant: C=C=C1CC(Cl)CO1
Product: C=C=C1C=CCO1.Cl
Barrier: 58.1 ± 0.6 kcal/mol
Reaction energy: 14.2 ± 0.6 kcal/mol

Reactant: C=C=C1CC(Cl)CO1
Product: C=C=C1CC=CO1.Cl
Barrier: 61.7 ± 0.6 kcal/mol
Reaction energy: 15.8 ± 0.6 kcal/mol

Reactant: C=C=C1CC(Cl)CO1
Product: C=CC(=O)CC(=C)Cl
Barrier: 65.5 ± 2.1 kcal/mol
Reaction energy: -17.6 ± 0.6 kcal/mol

Reactant: C=C=C1CC(Cl)CO1
Product: C=C[C-]1CC(Cl)C=[O+]1
Barrier: 77.4 ± 0.6 kcal/mol
Reaction energy: 18.7 ± 2.1 kcal/mol

Reactant: C=C=C1CC(Cl)CO1
Product: C=C=C=CC(Cl)CO
Barrier: 83.8 ± 0.6 kcal/mol
Reaction energy: 15.4 ± 0.6 kcal/mol


Reactant: COC(=O)C1(C(C)=S)CC1
Product: COC(=O)C1=C(C)SCC1
Barrier: 41.4 ± 0.7 kcal/mol
Reaction energy: -25.1 ± 0.7 kcal/mol

Reactant: COC(=O)C1(C(C)=S)CC1
Product: C=C/C(C(=O)OC)=C(/C)S
Barrier: 44.3 ± 2.2 kcal/mol
Reaction energy: -2.1 ± 0.7 kcal/mol

Reactant: COC(=O)C1(C(C)=S)CC1
Product: C=C(S)C1(C(=O)OC)CC1
Barrier: 47.7 ± 0.7 kcal/mol
Reaction energy: 4.7 ± 0.7 kcal/mol

Reactant: COC(=O)C1(C(C)=S)CC1
Product: C=C=S.COC(O)=C1CC1
Barrier: 75.2 ± 0.7 kcal/mol
Reaction energy: 68.7 ± 0.7 kcal/mol

Reactant: COC(=O)C1(C(C)=S)CC1
Product: C=C1SC1(CC)C(=O)OC
Barrier: 82.9 ± 0.7 kcal/mol
Reaction energy: 3.9 ± 0.7 kcal/mol

Reactant: COC(=O)C1(C(C)=S)CC1
Product: CC(=S)C1(C)CC1.O=C=O
Barrier: 98.4 ± 0.7 kcal/mol
Reaction energy: -16.5 ± 0.7 kcal/mol